Loss of acetic acid: 7 computed examples (gas phase, electronic energies; products apart; closed-shell steps only; from a machine-learned potential)

barrier, reaction energy in kJ/mol
C=CSC(C)(O)O → CC(=O)O.CC=S: 118 ± 2, -28 ± 2
C[SiH2][C@@](C)(O)OO[C@H](C)Cl → CC(=O)O.C[SiH2]OC(C)Cl: 119 ± 9, -399 ± 3
CC(O)(O)N=N → CC(=O)O.N=N: 167 ± 2, 5 ± 2
CC(O)(O)C(C)(F)C(=O)F → C/C(F)=C(/O)F.CC(=O)O: 169 ± 3, 98 ± 3
C=CC(OC(C)=O)S/C=C\P(C)C → C=C[C]S/C=C\P(C)C.CC(=O)O: 210 ± 4, 232 ± 4
C=C/C=C\SC(C=C)OC(C)=O → C=C=CS/C=C\C=C.CC(=O)O: 226 ± 4, 105 ± 4
C=CC(CCO)S/C=C/OC(C)=O → C#CSC(C=C)CCO.CC(=O)O: 243 ± 4, 112 ± 4